Lowest calculated barriers found (gas phase, electronic energies; products apart; closed-shell steps only; from a machine-learned potential, ±0.6 kcal/mol)

Start: F[C@H]1CO[C@@H]2CC[C@]12Cl
* Cl[C@@]12C=CO[C@@H]1CC2.F, barrier 68 kcal/mol   ΔE = 5 kcal/mol  (loss of hydrogen fluoride)
* OC[C@H](F)[C@]1(Cl)C=CC1, barrier 76 kcal/mol   ΔE = 13 kcal/mol
* F[C@@]1(Cl)[C@@H]2CC[C@H]1OC2, barrier 85 kcal/mol   ΔE = -15 kcal/mol
* OC/C(F)=C1/CCC1Cl, barrier 89 kcal/mol   ΔE = 10 kcal/mol